Addition, calculated (gas phase, no zero-point energy; relative to separate molecules; closed-shell steps only)

(barrier, reaction energy; kcal/mol)
C=NOC1=CC1.ON1NC1=S | C=NOC1(SC2=NN2O)CC1 | 11 ± 1 | -52 ± 1
O=CCN1CO1.OC1=CC1CF | O=C1[C@H]([C@H](O)CN2CO2)[C@H]1CF | 14 ± 1 | -40 ± 1
N/C(=C\O)CO.O=C=C(O)F | NC(CO)(CO)C(=O)C(=O)F | 18 ± 1 | -61 ± 1
CC1(P)C2=C1C2.O=C=C1C2=CC12 | CC1(PC(=O)C2=C3CC32)C2=C1C2 | 21 ± 2 | -39 ± 1
CC(C)(N)N=S.CNOC1NN1 | CNOC1NN1SNC(C)(C)N | 25 ± 2 | -28 ± 2
C1N=C1C1CO1.C=C1NCNO1 | C1=N[C@]1(C[C@H]1NCNO1)[C@@H]1CO1 | 25 ± 1 | -21 ± 1
CN(C)C(=O)F.OC=C=S | CN(C)C(O)(F)OC=C=S | 33 ± 1 | 5 ± 1
O=C1C2C(=O)N12.S=CC1CC1 | O=C1[C@H]2N1[C@]2(O)SC=C1CC1 | 34 ± 1 | 1 ± 1
O=C1[C@@H]2C[C@H]12.O=NC(=O)Cl | O=N[C@](O)(Cl)OC1=C2C[C@H]21 | 36 ± 1 | 29 ± 1
C=CC(=O)S.O=C1C(=O)N2ON1O2 | C=C=C(S)OC1(O)C(=O)N2ON1O2 | 40 ± 1 | 20 ± 1
C=CC1=CNO1.CC(=C=O)CO | C=C[C@]1([C@@](C)(C=O)CO)C=NO1 | 42 ± 1 | -33 ± 1
C#CB(N)CC.CNCSCS | C=C(SCSCNC)B(N)CC | 49 ± 1 | -31 ± 1
BC(C)O.C#CN=C | BC(C)OC=C=NC | 49 ± 1 | -22 ± 1
C=C=CCCC.O=C1SNC1F | C=C[C@H](CCC)N1SC(=O)[C@H]1F | 72 ± 1 | -32 ± 1
CN(C)/C=N/N.NOC1=CCS1 | CN(/C=N/N)CC1(ON)CCS1 | 74 ± 2 | -29 ± 1